Calculated reaction path (gas phase, no zero-point energy; ±0.6 kcal/mol)

CCC(P)C(C)(C)N → CC[C-](P)C(C)(C)[NH3+] ([1,3] hydrogen shift)

Start (Å)
C 0.2 1.5 -2.5
C 0.5 1.0 -1.1
C -0.4 -0.1 -0.5
P -2.1 0.6 -0.5
C 0.1 -0.7 0.8
C 1.5 -1.3 0.5
C 0.1 0.2 1.9
N -0.7 -1.9 1.0
H 0.9 2.2 -2.9
H -0.8 1.9 -2.6
H 0.2 0.6 -3.2
H 1.6 0.7 -1.1
H 0.5 1.9 -0.4
H -0.4 -0.9 -1.3
H -2.8 -0.3 0.3
H -2.0 1.6 0.5
H 2.3 -0.5 0.5
H 1.6 -1.9 -0.4
H 1.8 -1.9 1.4
H 0.7 1.1 1.7
H 0.6 -0.2 2.8
H -0.9 0.6 2.2
H -0.3 -2.4 1.8
H -1.6 -1.6 1.3

Saddle point (Å), 65.1 kcal/mol above the start
C 0.2 1.2 -2.7
C 0.6 1.0 -1.3
C -0.4 0.1 -0.5
P -2.0 0.9 -0.5
C 0.2 -0.5 0.8
C 1.6 -1.0 0.7
C -0.1 0.3 2.1
N -0.7 -1.8 0.8
H 1.0 1.7 -3.3
H -0.7 1.7 -2.8
H 0.1 0.2 -3.2
H 1.6 0.5 -1.3
H 0.8 2.0 -0.8
H -0.8 -1.5 -0.3
H -2.7 -0.1 0.2
H -2.0 1.8 0.6
H 2.3 -0.1 0.7
H 1.8 -1.5 -0.2
H 1.9 -1.6 1.6
H 0.5 1.2 2.1
H 0.3 -0.3 3.0
H -1.1 0.5 2.3
H -0.2 -2.6 1.1
H -1.6 -1.7 1.2

Product (Å), 61.7 kcal/mol from the start
C 0.2 1.3 -2.7
C 0.6 1.1 -1.3
C -0.4 0.2 -0.5
P -2.0 0.8 -0.4
C 0.2 -0.5 0.7
C 1.6 -1.0 0.6
C 0.1 0.2 2.1
N -0.6 -1.8 0.8
H 0.9 1.9 -3.3
H -0.8 1.8 -2.8
H 0.0 0.3 -3.2
H 1.6 0.6 -1.3
H 0.8 2.0 -0.8
H -0.5 -2.2 -0.1
H -2.8 -0.3 0.1
H -2.2 1.5 0.8
H 2.3 -0.1 0.6
H 1.8 -1.5 -0.4
H 1.9 -1.6 1.4
H 0.6 1.1 2.1
H 0.4 -0.4 2.9
H -1.0 0.5 2.3
H -0.4 -2.4 1.6
H -1.6 -1.4 0.9

Bond lengths, start to saddle to product (Å; atoms in order): C3-H14 1.10, 1.72, 2.49; N8-H14 2.54, 1.15, 1.02